Calculated reactions, lowest barriers found (gas phase, electronic energies; products apart; from a machine-learned potential, ±0.8 kcal/mol)

**C/C=C/S/C(=C/C(=O)F)CC**

| product | reaction energy (kcal/mol) | barrier (kcal/mol) | kind |
|---|---|---|---|
| C/C=C/SC(/C=C(\O)F)=C/C | 21.2 | 43.5 | [1,5] hydrogen shift |
| C/C=C/S/C(C=C=O)=C/C.F | 32.3 | 58.8 | loss of hydrogen fluoride |
| CCC#CC(=O)F.CCC=S | 43.7 | 67.2 |  |
| C/C=C/SC1(/C=C(\O)F)CC1 | 34.1 | 71.2 |  |
| C/C=C1/SC1(/C=C(\O)F)CC | 25.6 | 79.6 |  |
| C#CC.CC/C(S)=C\C(=O)F | 36.8 | 96.2 |  |